Calculated start, saddle point and product (gas phase, no zero-point energy; ±0.5 kcal/mol)

C=CC(=C=S)CS → S=C1CC=C1CS (ring closure (ring of 4))

Start (Å)
C -1.300 -1.732 -0.069
C -0.301 -0.924 -0.439
C -0.171 0.496 -0.095
C -1.218 1.223 0.247
S -2.458 2.076 0.631
C 1.196 1.120 -0.126
S 2.265 0.599 1.256
H -2.105 -1.382 0.562
H -1.325 -2.761 -0.395
H 0.504 -1.316 -1.052
H 1.689 0.878 -1.066
H 1.137 2.202 -0.044
H 2.149 -0.716 1.036

Saddle point (Å), 29.6 kcal/mol above the start
C -1.430 -1.431 -0.058
C -0.230 -0.986 -0.653
C 0.023 0.293 -0.146
C -1.272 0.632 0.194
S -2.430 1.703 0.317
C 1.263 1.102 -0.037
S 2.181 0.821 1.514
H -1.487 -1.480 1.018
H -2.147 -2.035 -0.602
H 0.263 -1.436 -1.507
H 1.917 0.902 -0.882
H 1.023 2.163 -0.031
H 2.387 -0.487 1.320

Product (Å), -0.9 kcal/mol from the start
C -1.562 -1.177 -0.107
C -0.125 -1.132 -0.606
C 0.100 0.138 -0.190
C -1.268 0.273 0.324
S -2.121 1.460 0.998
C 1.231 1.092 -0.198
S 2.055 1.192 1.423
H -1.764 -1.854 0.722
H -2.340 -1.273 -0.863
H 0.489 -1.860 -1.117
H 1.959 0.851 -0.969
H 0.855 2.099 -0.375
H 2.552 -0.049 1.401

Bond lengths, start to saddle to product (Å; atoms in order): C1–C4 2.97, 2.08, 1.54